Isomers, calculated energies in kcal/mol (gas phase, electronic energies; best shapes found; machine-learned potential, ±0.6 kcal/mol)

isomer,energy
CC1(C)NCC(P)C1=O,0.0
CC1(C)NCC(P)=C1O,7.2
C=C(C)C(=O)C(P)CN,13.9
C=NC(C)(C)C(=O)CP,14.9
CC1(C)N2C[C@H](P)[C@@]21O,43.2

isomer,energy
CC[Si@]1(C)C[C@@H]2CC[C@H]1S2,0.0
CC[Si@]1(C)CC=CC[C@H]1S,12.7
C/C=C\C[Si](C)(C=S)CC,32.1